Easiest reactions found, calculated (gas phase, no zero-point energy; reactants and products apart; closed-shell steps only)

CC(C)C1(Cl)OCS1

| product | barrier (kJ/mol) | reaction energy (kJ/mol) | kind |
|---|---|---|---|
| C=S.CC(C)C(=O)Cl | 167 ± 3 | 8 ± 2 | retro-[2+2] cycloaddition |
| C=O.CC(C)C(=S)Cl | 176 ± 2 | 48 ± 2 | retro-[2+2] cycloaddition |
| CC(C)C(=O)SCCl | 247 ± 2 | -97 ± 2 |  |

CC/C=N/CC

| product | barrier (kJ/mol) | reaction energy (kJ/mol) | kind |
|---|---|---|---|
| C/C=C/NCC | 288 ± 2 | 16 ± 2 | [1,3] hydrogen shift |
| CCNC1CC1 | 316 ± 2 | 64 ± 2 |  |
| C=C.C=NCC | 355 ± 9 | 130 ± 2 | loss of ethylene |

O=C1NC(=O)[C@@H](F)[C@H]1[N+](=O)[O-]

| product | barrier (kJ/mol) | reaction energy (kJ/mol) | kind |
|---|---|---|---|
| O=C1NC(=O)C(F)/C1=[N+](\[O-])O | 238 ± 3 | 12 ± 3 | [1,3] hydrogen shift |
| N=C=O.O=C1O[N+]([O-])=CC1F | 250 ± 3 | 116 ± 3 | loss of isocyanic acid |
| O=NO[C@H]1C(=O)NC(=O)[C@H]1F | 276 ± 3 | -3 ± 3 | [1,2] shift of a group |
| O=NOC(=O)NC(=O)/C=C/F | 293 ± 3 | 33 ± 3 |  |
| O=C1C=[N+]([O-])OC(F)C(=O)N1 | 347 ± 5 | 90 ± 3 | [1,3] shift of a group |

C=CC(S)C=S.O=C1OCC1Cl

| product | barrier (kJ/mol) | reaction energy (kJ/mol) | kind |
|---|---|---|---|
| C=C[C@H](C=S)SC(=O)[C@@H](Cl)CO | 161 ± 4 | -87 ± 4 |  |
| C=C[C@H](C=S)S[C@@]1(O)OC[C@H]1Cl | 167 ± 4 | 2 ± 4 | addition |
| S=CC(S)CCOC1=C(Cl)CO1 | 212 ± 4 | 63 ± 4 | addition |
| S=C/C(S)=C\CO[C@H]1OC[C@H]1Cl | 236 ± 4 | 29 ± 4 | addition |
| C=CC(C=S)SC(=O)OCCCl | 270 ± 4 | -113 ± 4 |  |

CC[C@]12CC[C@](O)(C1)C(=O)S2

| product | barrier (kJ/mol) | reaction energy (kJ/mol) | kind |
|---|---|---|---|
| C/C=C1/CCC(O)(C(=O)S)C1 | 256 ± 3 | 77 ± 3 |  |
| CCC1=CCC(O)(C(=O)S)C1 | 260 ± 3 | 70 ± 3 |  |
| CCC1(S[C]O)CCC(=O)C1 | 268 ± 3 | 231 ± 3 |  |
| CCC1(SC=O)CC=C(O)C1 | 341 ± 3 | 100 ± 3 |  |
| CCC1(CC)CC(=O)C(=O)S1 | 374 ± 3 | 43 ± 3 |  |
| CCC1(C)CCC(=O)C(=O)S1 | 382 ± 3 | 60 ± 3 |  |
| CCC1(S)CCC(=O)C1.[C-]#[O+] | 487 ± 3 | 71 ± 3 | loss of carbon monoxide |

C=C(S)C1=NC1.CC(C)C(F)=S

| product | barrier (kJ/mol) | reaction energy (kJ/mol) | kind |
|---|---|---|---|
| CC(C)C1(F)CC(S)=C2CN2S1 | 100 ± 4 | -52 ± 4 | [4+2] cycloaddition |
| CC(C)C(F)SCC(=S)C1=NC1 | 108 ± 4 | -56 ± 4 | addition |
| C=C(S)C1CN1SC(F)=C(C)C | 139 ± 4 | -31 ± 4 | addition |
| C=C(S)C1=CN1SC(F)C(C)C | 177 ± 4 | 104 ± 4 | addition |
| CC(CC/C(S)=C1/CN1)C(F)=S | 260 ± 4 | -63 ± 4 | addition |

C#C[C@H]1C(=O)NC(=O)[C@@H]1C(=O)OC

| product | barrier (kJ/mol) | reaction energy (kJ/mol) | kind |
|---|---|---|---|
| C#C[C@H]1C(O)=NC(=O)[C@@H]1C(=O)OC | 228 ± 4 | 64 ± 4 | [1,3] hydrogen shift |
| C#CC(C(N)=O)C(=C=O)C(=O)OC | 359 ± 4 | 101 ± 4 |  |
| COC(=O)[C@H]1C(=O)N[C@@H]2OC=C=C12 | 379 ± 4 | 233 ± 4 |  |
| COC1=C2C(=O)NC(=O)C2C=CO1 | 414 ± 4 | -17 ± 4 |  |
| C#CC(CC(=O)OC)C(=O)N=C=O | 452 ± 4 | 63 ± 4 |  |

CO/C=N/CNO

| product | barrier (kJ/mol) | reaction energy (kJ/mol) | kind |
|---|---|---|---|
| C=NC(NO)OC | 235 ± 2 | 42 ± 2 | [1,3] shift of a group |
| CO/C=N/C=N.O | 250 ± 2 | -131 ± 2 | loss of water |

C=NCCC(C)=C=O

| product | barrier (kJ/mol) | reaction energy (kJ/mol) | kind |
|---|---|---|---|
| C=NCC(=O)C(=C)C | 166 ± 2 | -26 ± 2 | [3,3] sigmatropic shift |
| CC1(C=O)C=NCC1 | 208 ± 2 | -95 ± 2 |  |
| CC1(C=O)CC=NC1 | 214 ± 2 | -101 ± 2 |  |
| C=NCC1(C)CC1=O | 252 ± 3 | 71 ± 2 |  |

CC1SNC=C1O

| product | barrier (kJ/mol) | reaction energy (kJ/mol) | kind |
|---|---|---|---|
| C[C@H]1S[C@@]1(O)C=N | 196 ± 9 | -27 ± 2 | [1,3] shift of a group |
| CC1SNCC1=O | 261 ± 2 | -55 ± 2 | [1,3] hydrogen shift |
| C.Oc1cnsc1 | 322 ± 2 | -44 ± 2 | loss of methane |
| CCSNC=C=O | 364 ± 2 | 60 ± 2 |  |

CC1(Cl)CCSC1(C)C

| product | barrier (kJ/mol) | reaction energy (kJ/mol) | kind |
|---|---|---|---|
| C=C1CCSC1(C)C.Cl | 206 ± 3 | 85 ± 3 | loss of hydrogen chloride |
| CC1=CCSC1(C)C.Cl | 208 ± 3 | 68 ± 3 | loss of hydrogen chloride |

C/C(NO)=C(/O)ON

| product | barrier (kJ/mol) | reaction energy (kJ/mol) | kind |
|---|---|---|---|
| CC(=N)C(=O)ON.O | 58 ± 2 | -214 ± 2 | loss of water |
| CC(=C=O)NO.NO | 290 ± 2 | 83 ± 2 |  |